Easiest reactions found, calculated (electronic energies, gas phase; products apart; closed-shell steps only; from a machine-learned potential)

{"reactant": "C#CC#C[C@@]1(F)C[C@@H]1C", "reactions_kcal_mol": [{"product": "C#CC=C=C(F)CC=C", "barrier": 57.2, "reaction_energy": -1.2, "error": 0.6}, {"product": "C#CC#CC(C)(F)C=C", "barrier": 72.8, "reaction_energy": -7.5, "error": 0.6}, {"product": "C=C=C=C1[C@H]2[C@H](C)[C@@]12F", "barrier": 87.5, "reaction_energy": 24.4, "error": 0.7}, {"product": "C#C/C=C1/[C@H]2[C@H](C)[C@@]12F", "barrier": 90.4, "reaction_energy": 15.7, "error": 2.1}]}
{"reactant": "CC(C)(F)C(=O)C=O", "reactions_kcal_mol": [{"product": "C=C(C)C(=O)C=O.F", "barrier": 58.8, "reaction_energy": 12.1, "error": 0.6, "type": "loss of hydrogen fluoride"}, {"product": "CC(C)(F)[C]O.[C-]#[O+]", "barrier": 60.0, "reaction_energy": 45.8, "error": 0.6, "type": "loss of carbon monoxide"}, {"product": "CC(C)=C=O.O=CF", "barrier": 63.7, "reaction_energy": 11.7, "error": 0.6}, {"product": "C=C(C)F.O=C=CO", "barrier": 67.8, "reaction_energy": 45.8, "error": 0.6}, {"product": "C[C@@]1(F)C[C@H](O)C1=O", "barrier": 68.0, "reaction_energy": 9.6, "error": 2.1}, {"product": "C[C@@]1(F)C[C@@]1(O)C=O", "barrier": 72.7, "reaction_energy": 15.9, "error": 2.1}, {"product": "C=C(C)F.O=CC=O", "barrier": 79.4, "reaction_energy": 28.4, "error": 0.6}]}